Ring opening, calculated barrier and reaction energy (gas phase, electronic energies; closed-shell steps only)

barrier, reaction energy in kJ/mol
N/C=C1\ON(O)\C1=C/N | N/C=C([O-])/C(C=[NH2+])=N/O | 59 ± 9 | -121 ± 9
CSN1C=CC1Cl | CS/N=C/C=C/Cl | 67 ± 2 | -91 ± 2
CCC1=C(C)N(C)O1 | CCC(=O)/C(C)=N/C | 81 ± 9 | -238 ± 2
NCP12=NC1=CC2 | C=CC1=P(CN)=N1 | 89 ± 2 | -122 ± 2
OC1=CC(O)OC=N1 | O=C/N=C(O)\C=C/O | 90 ± 2 | -9 ± 2
CC(C)=C(N)C1=C(O)OC1 | C=C(C(=O)O)C(N)=C(C)C | 106 ± 3 | -146 ± 3
CC1(S)N=CC=CN1 | C/C(S)=N/C=C\C=N | 123 ± 2 | 56 ± 3
CC1=CCB1O | C=C/C(C)=B\O | 145 ± 2 | 120 ± 2
CCCC1=C(C)CC1 | C=C(C)C(=C)CCC | 160 ± 2 | -28 ± 1
CC1(NCF)CN1 | [CH2-]/[NH+]=C(/C)NCF | 229 ± 2 | 95 ± 2
C#CN[C@@H]1N[C@H]1ON | C#CN[CH-]/[NH+]=C\ON | 230 ± 9 | 103 ± 2
CCC1=CSC(=N)C(C)C1 | CC/C(=C/[S-])CC(C)C#[NH+] | 309 ± 9 | 273 ± 9